Computed reactions, easiest found (gas phase, electronic energies; reactants and products apart; closed-shell steps only; machine-learned potential)

From COC(Cl)C1=CCCN1
* CO/C=C1/C=CCN1.Cl, Ea = 41.3 ± 0.7 kcal/mol; energy change +16.1 ± 0.6 kcal/mol  (loss of hydrogen chloride)
* C=O.Cl/C=C1/CCCN1, Ea = 53.0 ± 0.6 kcal/mol; energy change +10.1 ± 0.6 kcal/mol  (loss of formaldehyde)
* C=O.Cl/C=C1\CCCN1, Ea = 55.2 ± 0.6 kcal/mol; energy change +12.5 ± 0.6 kcal/mol  (loss of formaldehyde)
From C=C(N)C1=C(OC)C1Br
* COC1=C(Br)C/1=C(\C)N, Ea = 59.0 ± 0.6 kcal/mol; energy change +18.0 ± 0.6 kcal/mol  ([1,5] hydrogen shift)
* COC1=C(C(C)=N)C1Br, Ea = 64.5 ± 0.6 kcal/mol; energy change -3.2 ± 0.6 kcal/mol  ([1,3] hydrogen shift)
* CC/C(N)=C1\C(=O)C1Br, Ea = 67.3 ± 0.7 kcal/mol; energy change -24.4 ± 0.6 kcal/mol  ([1,5] shift of a group)
* C=C(N)/C(=C\Br)C(C)=O, Ea = 69.2 ± 0.7 kcal/mol; energy change -46.7 ± 0.6 kcal/mol
* C/C(N)=C1\[C@@H](Br)[C@]12CO2, Ea = 82.8 ± 0.6 kcal/mol; energy change +4.1 ± 0.6 kcal/mol
From CCC1=CCC1(Cl)Cl
* C=CC(CC)=C(Cl)Cl, Ea = 41.1 ± 0.6 kcal/mol; energy change -5.1 ± 0.6 kcal/mol  (ring opening)
* CCC1=CC=C1Cl.Cl, Ea = 64.3 ± 0.6 kcal/mol; energy change +51.9 ± 0.6 kcal/mol  (loss of hydrogen chloride)
* CC=C=CCC(Cl)Cl, Ea = 74.0 ± 2.1 kcal/mol; energy change +8.2 ± 0.6 kcal/mol
* CCC1=CC1(Cl)CCl, Ea = 74.3 ± 0.6 kcal/mol; energy change +17.8 ± 0.6 kcal/mol
From C=CCN(C)C(S)C=C
* C=CC[NH+](C)C([S-])C=C, Ea = 28.8 ± 0.6 kcal/mol; energy change +16.3 ± 0.6 kcal/mol  ([1,3] hydrogen shift)
* C=C[C@@H]1S[C@@H](C)CN1C, Ea = 55.1 ± 0.6 kcal/mol; energy change -21.6 ± 0.6 kcal/mol
* C=C[C@@H]1S[C@H](C)CN1C, Ea = 56.3 ± 0.6 kcal/mol; energy change -21.7 ± 0.7 kcal/mol
* C=C.C=CCN(C)C=S, Ea = 59.4 ± 2.1 kcal/mol; energy change +5.3 ± 0.6 kcal/mol  (loss of ethylene)
* C=C1[C@@H](C)CN(C)[C@H]1S, Ea = 59.5 ± 2.1 kcal/mol; energy change -23.0 ± 0.7 kcal/mol
From CC1NO1.NN1C/C1=C/P
* C[C@@H]1ON1[C@]1(CP)CN1N, Ea = 47.8 ± 0.7 kcal/mol; energy change -33.9 ± 0.7 kcal/mol  (addition)
From C=C=C(N)NN.C=C=CCCN
* C=C(C/C=C\CCN)C(=N)NN, Ea = 29.0 ± 0.8 kcal/mol; energy change -62.5 ± 0.8 kcal/mol  (addition)
* C=C=C(N)N(N)C(=C)CCCN, Ea = 75.8 ± 0.8 kcal/mol; energy change -30.9 ± 0.8 kcal/mol  (addition)